Calculated reaction energies (electronic energies, gas phase; relative to separate molecules; products apart, ions in contact; ±2 kJ/mol)

**CC(=O)NC/[O+]=C/CF**
* CC1=[NH+]COC(CF)O1, ΔE -96 kJ/mol
* C=C=O.C=[NH+]C(C)=O.F, ΔE +18 kJ/mol

---

**O=c1o[nH]cc1O**
* N=CC(=O)C(=O)O, ΔE -115 kJ/mol
* [O-]c1c[nH+]oc1O, ΔE +120 kJ/mol
* N=CC1(O)OC1=O, ΔE -14 kJ/mol
* N=C=CO.O=C=O, ΔE -58 kJ/mol

---

**COC/C(N)=C\S**
* C=C(N)C=S.CO, ΔE +39 kJ/mol
* C=C(N)CS.C=O, ΔE +36 kJ/mol
* COC.N=C=CS, ΔE +142 kJ/mol

---

**CCC(C)NS.NCC(=O)OP**
* CCC(C)N(S)C(=O)CN.OP, ΔE -10 kJ/mol
* C[C@H](CC[C@](O)(CN)OP)NS, ΔE -4 kJ/mol